Easiest reactions found, calculated (gas phase, no zero-point energy; reactants and products apart; closed-shell steps only; from a machine-learned potential)

# O=C1C[C@H]1[C@H]1CO1

| product | reaction energy (kcal/mol) | barrier (kcal/mol) |
|---|---|---|
| C=C(O)/C=C1\CO1 | -10.1 ± 0.3 | 47.1 ± 0.3 |
| O=CCC1CC1=O | -21.8 ± 0.3 | 59.6 ± 2.0 |
| CC(=O)C1CC1=O | -31.1 ± 0.3 | 62.4 ± 2.0 |

# C=C(C#CC(N)O)CC

| product | reaction energy (kcal/mol) | barrier (kcal/mol) |
|---|---|---|
| C=C(C#CC=O)CC.N | +9.4 ± 0.6 | 41.9 ± 0.7 |
| C=C(C#CC=N)CC.O | +10.2 ± 0.6 | 52.8 ± 0.6 |
| C=C.C=C=C=CC(N)O | +35.3 ± 0.7 | 62.5 ± 0.7 |
| CCC(C)=C=C=C(N)O | +0.2 ± 0.6 | 67.5 ± 0.6 |
| CCC(=C=C=CN)CO | +8.2 ± 0.6 | 76.3 ± 0.6 |
| CCC(C)=C=C1NC1O | +20.5 ± 0.6 | 77.4 ± 0.7 |
| CC1(C#CC(N)O)CC1 | +7.5 ± 0.6 | 78.6 ± 2.1 |

# C/C(=C\Cl)N(C)C

| product | reaction energy (kcal/mol) | barrier (kcal/mol) |
|---|---|---|
| C=C([CH-]Cl)[NH+](C)C | +54.2 ± 0.5 | 70.2 ± 0.5 |

# C=C(C1=CO1)C(C)(N)NC

| product | reaction energy (kcal/mol) | barrier (kcal/mol) |
|---|---|---|
| C=C1/C(=C\[O-])N(C)C1(C)[NH3+] | -13.1 ± 0.7 | 57.8 ± 0.7 |

# C/C=C1/CON1.CSCC(C)=N

| product | reaction energy (kcal/mol) | barrier (kcal/mol) |
|---|---|---|
| CSC[C@](C)(N)[C@H](C)C1=NOC1 | -28.7 ± 0.8 | 16.0 ± 0.9 |
| CSC[C@](C)(N)[C@@H](C)C1=NOC1 | -28.7 ± 0.8 | 22.2 ± 0.9 |
| CSC[C@H](C)N[C@@H](C)C1=NOC1 | -23.3 ± 0.8 | 37.4 ± 0.9 |

# NC(O)C(F)=S.O[C@H]1C[C@@H]1O

| product | reaction energy (kcal/mol) | barrier (kcal/mol) |
|---|---|---|
| N[C@@H](O)[C@](F)(S)O[C@H]1C[C@@H]1O | -18.3 ± 0.8 | 22.1 ± 0.8 |